Computed reactions, easiest found (gas phase, no zero-point energy; relative to separate molecules; from a machine-learned potential)

F.O=C1C=C(S)C(=O)O1
  O=C(F)/C=C(/S)C(=O)O   barrier 158 ± 3 kJ/mol, energy change 4 ± 3 kJ/mol
  O=C1OC(O)(F)C=C1S   barrier 164 ± 3 kJ/mol, energy change -4 ± 3 kJ/mol
  O=C1C=C(S)C(O)(F)O1   barrier 169 ± 3 kJ/mol, energy change -3 ± 3 kJ/mol
  O=C1CC(F)(S)C(=O)O1   barrier 226 ± 3 kJ/mol, energy change -12 ± 3 kJ/mol
  O=C1OC(=O)[C@@H](S)[C@@H]1F   barrier 263 ± 3 kJ/mol, energy change 9 ± 3 kJ/mol

NC1(C/C=C/S)C=CC1
  C=C/C=C(/N)C/C=C/S   barrier 106 ± 3 kJ/mol, energy change -62 ± 3 kJ/mol
  N[C@]12C[C@@H](C=S)[C@H](C1)C2   barrier 260 ± 9 kJ/mol, energy change -68 ± 3 kJ/mol
  S/C=C/C[C@@]12CC[C@@H]1N2   barrier 338 ± 3 kJ/mol, energy change 35 ± 3 kJ/mol
  C/C=C\C(=N)C/C=C/S   barrier 356 ± 3 kJ/mol, energy change -60 ± 3 kJ/mol

CC#C/C=N\O
  CC=C=CN=O   barrier 151 ± 2 kJ/mol, energy change 66 ± 2 kJ/mol

F.O=CC1=CC(=O)OC1=O
  O=C1OC(=O)C(F)/C1=C\O   barrier 107 ± 3 kJ/mol, energy change -20 ± 3 kJ/mol
  O=C1C=C(C(O)F)C(=O)O1   barrier 163 ± 3 kJ/mol, energy change -50 ± 3 kJ/mol
  O=CC1=CC(O)(F)OC1=O   barrier 164 ± 3 kJ/mol, energy change -13 ± 3 kJ/mol
  O=CC1=CC(=O)OC1(O)F   barrier 165 ± 3 kJ/mol, energy change -15 ± 3 kJ/mol